Isomers by computed energy, kcal/mol (gas phase, no zero-point energy; best shapes found; ±0.5 kcal/mol)

CC(Br)(CO)ONC=O  0.0
C[C@@]1(Br)CO[C@H](O)NO1  6.1
CC(Br)(CO)O/N=C/O  7.2

---

C/C=C1/CCC(C)N1  0.0
C/C=C1/CCCCN1  0.1
CCC1(N)CC=CC1  1.3
C=CCCC(=N)CC  12.2

---

C[C@@H]1SC[C@H](O)S1  0.0
CSC(C)SC=O  7.0
CSC(C)OC=S  16.7

---

O=C1CCCC1(O)CO  0.0
CC(=O)C1(O)CCOC1  8.1
C=CC(O)(CO)C(C)=O  18.8
C=CC(=O)C(C)(O)CO  18.9
C=CC(O)(CO)C(=C)O  30.7